Substituent effects on [R]C=C=C with 1,3-butadiene ([4+2] cycloaddition), calculated (electronic energies, gas phase; relative to separate molecules; lowest routes found; from a machine-learned potential, ±0.5 kcal/mol)

R = cyano: C=C=CC#N.C=CC=C → N#C/C=C1/CC=CCC1

R,barrier / kcal/mol,reaction energy / kcal/mol
bromo,21.2,-58.7
cyano,21.9,-60.6
isopropenyl,25.4,-52.0
hydroxymethyl,24.4,-54.7
methoxycarbonyl,23.4,-57.2